Calculated reactions (gas phase, no zero-point energy; ±0.6 kcal/mol)

product, barrier (kcal/mol)

CC(C)(F)C(N)(Br)CCO
CC(C)(F)C(=[NH2+])CCO.[Br-]	18.1  (dissociation)
C=C(C)C(N)(Br)CCO.F	56.6  (loss of hydrogen fluoride)
C=CC(N)(Br)C(C)(C)F.O	71.5  (loss of water)

CSC1C=COC1
C1=CCOC1.C=S	49.2
CSC/C=C\C=O	53.8
CS/C(C)=C/C=O	67.4